Easiest computed reactions found for NC(=O)CN=C=O, by partner (gas phase, no zero-point energy; relative to separate molecules; closed-shell steps only; ±0.03 eV)

barrier and reaction energy in eV
hydroxyborane → NC(=O)CN(BO)C=O   0.26   -2.24
hydrogen bromide → NC(=O)CNC(=O)Br   0.69   -0.75
vinyl alcohol → NC(=O)CNC(=O)CC=O   0.79   -1.21
hydrogen fluoride → NC(O)(F)CN=C=O   1.09   0.07
hydrogen cyanide → N=COC(=N)CN=C=O   1.30   0.36
N,N-dimethylvinylamine → CC(C(=O)/N=C\C(N)=O)N(C)C   1.51   -0.29
aniline → N=C1C=CC=CC1/C(O)=N\CC(N)=O   1.55   0.90
ethanol → CCOC(N)(O)CN=C=O   1.67   0.03
2-methoxybutadiene → C=CC(CNC(=O)CN=C=O)OC   3.43   -0.56